Calculated barriers (gas phase, no zero-point energy; relative to separate molecules; closed-shell steps only; machine-learned potential)

{
  "reactant": "CCC(=C=C(C)C)NO",
  "reactions_kj_mol": [
    {
      "product": "CC/C(C=C(C)C)=[NH+]/[O-]",
      "barrier": 93,
      "error": 3,
      "type": "[1,4] hydrogen shift"
    },
    {
      "product": "CC/C(C=C(C)C)=N\\O",
      "barrier": 189,
      "error": 3,
      "type": "[1,3] hydrogen shift"
    },
    {
      "product": "C=C.CC(C)C#CNO",
      "barrier": 273,
      "error": 3,
      "type": "loss of ethylene"
    }
  ]
}

* * *

{
  "reactant": "C#C[C@@H]1C[C@]1(C)O",
  "reactions_kj_mol": [
    {
      "product": "C=C=CCC(C)=O",
      "barrier": 115,
      "error": 1
    },
    {
      "product": "C#CC(C)C(C)=O",
      "barrier": 302,
      "error": 1
    }
  ]
}

* * *

{
  "reactant": "NN(S)C#CO.OC1(F)OCO1",
  "reactions_kj_mol": [
    {
      "product": "N[N+]([S-])=C=CO.OC1(F)OCO1",
      "barrier": 41,
      "error": 4
    }
  ]
}

* * *

{
  "reactant": "C=CCC(=O)[C@@H](Cl)[SiH2][C@@H](C)O",
  "reactions_kj_mol": [
    {
      "product": "C[C@@H](O)[SiH2][C@H](Cl)[C@@H]1C=CCO1",
      "barrier": 286,
      "error": 3
    },
    {
      "product": "C.C=CCC(=O)C(Cl)[SiH2]C=O",
      "barrier": 383,
      "error": 3,
      "type": "loss of methane"
    }
  ]
}

* * *

{
  "reactant": "C[C@@H]1COCO[C@H]1C",
  "reactions_kj_mol": [
    {
      "product": "C=C(C)C(C)OCO",
      "barrier": 359,
      "error": 1
    },
    {
      "product": "CC1OCOC1(C)C",
      "barrier": 391,
      "error": 1
    },
    {
      "product": "CC[C@@H]1OCO[C@H]1C",
      "barrier": 434,
      "error": 2
    },
    {
      "product": "C=COCOCCC",
      "barrier": 474,
      "error": 1
    }
  ]
}

* * *

{
  "reactant": "C[C@@H]1C=N[C@](Cl)(Br)O1",
  "reactions_kj_mol": [
    {
      "product": "C[C@H]1OC(Cl)=N[C@H]1Br",
      "barrier": 131,
      "error": 3,
      "type": "[1,3] shift of a group"
    },
    {
      "product": "Cc1cnc(Br)o1.Cl",
      "barrier": 138,
      "error": 2,
      "type": "loss of hydrogen chloride"
    },
    {
      "product": "C[C@H]1OC(Br)=N[C@@H]1Cl",
      "barrier": 155,
      "error": 2,
      "type": "[1,3] shift of a group"
    },
    {
      "product": "CC(=O)C/N=C(\\Cl)Br",
      "barrier": 229,
      "error": 2
    },
    {
      "product": "C/C=C\\N(Br)C(=O)Cl",
      "barrier": 247,
      "error": 2
    },
    {
      "product": "CC(C=O)/N=C(/Cl)Br",
      "barrier": 259,
      "error": 2
    },
    {
      "product": "C=C/C=N\\C(O)(Cl)Br",
      "barrier": 290,
      "error": 2
    }
  ]
}

* * *

{
  "reactant": "C/C=C(\\N)N=S.SSCC1CC1",
  "reactions_kj_mol": [
    {
      "product": "C[C@@H](/C(N)=N\\S)[C@H]1C[C@H]1CSS",
      "barrier": 115,
      "error": 9,
      "type": "addition"
    },
    {
      "product": "CC/C(N)=N\\SC(SS)C1CC1",
      "barrier": 115,
      "error": 9,
      "type": "addition"
    },
    {
      "product": "C[C@@H](/C(N)=N\\S)[C@H]1C[C@@H]1CSS",
      "barrier": 118,
      "error": 9,
      "type": "addition"
    },
    {
      "product": "CC/C(N)=N\\S[C@@H]1C[C@@H]1CSS",
      "barrier": 126,
      "error": 9,
      "type": "addition"
    },
    {
      "product": "CC(/C(N)=N\\S)C1(CSS)CC1",
      "barrier": 162,
      "error": 9,
      "type": "addition"
    }
  ]
}

* * *

{
  "reactant": "OC(=C=CCl)CCSS",
  "reactions_kj_mol": [
    {
      "product": "C#CC(=O)CCSS.Cl",
      "barrier": 128,
      "error": 3,
      "type": "loss of hydrogen chloride"
    },
    {
      "product": "O=C(/C=C\\Cl)CCSS",
      "barrier": 178,
      "error": 3,
      "type": "[1,3] hydrogen shift"
    },
    {
      "product": "C#C/C(O)=C/CSS.Cl",
      "barrier": 202,
      "error": 3,
      "type": "loss of hydrogen chloride"
    },
    {
      "product": "OC(=C=CCl)CC=S.S",
      "barrier": 314,
      "error": 3,
      "type": "loss of hydrogen sulfide"
    }
  ]
}